Partners for COC(=O)/C=C/CC(=O)O: lowest computed barriers found (gas phase, electronic energies; relative to separate molecules; closed-shell steps only; machine-learned potential, ±0.5 kcal/mol)

barrier and reaction energy in kcal/mol
ozone → COC(=O)[C@@H]1OOO[C@H]1CC(=O)O   4   -52
hydroxyborane → COC(=O)C(BO)CCC(=O)O   12   -36
hydrogen sulfide → CO/C(O)=C/C(S)CC(=O)O   26   +6
vinyl alcohol → COC(=O)C(CC=O)CCC(=O)O   31   -32
formic acid → COC(=O)CC(CC(=O)O)OC=O   32   -16
nitrone → COCN(C)OC(C=C=O)CC(=O)O   33   +10
methanethiol → COC(O)(/C=C/CC(=O)O)SC   40   +6
water → COC(=O)/C=C/CC(O)(O)O   41   +1
ethanol → CCOC(CC(=O)O)CC(=O)OC   44   -18
methanol → COC(=O)C(CCC(=O)O)OC   58   -15